Calculated start, saddle point and product (electronic energies, gas phase; ±0.6 kcal/mol)

C#CC([BH2-]C)C=[N+](C)C → C#CC(BC)CN(C)C ([1,3] hydrogen shift)

Start (Å)
C -0.05 0.96 0.49
C -0.02 -0.37 0.90
N 0.94 -1.25 0.69
C 2.19 -0.87 0.06
C 0.66 -2.67 0.78
C -0.94 1.84 1.20
C -1.70 2.57 1.78
H 0.86 1.41 0.13
H -0.91 -0.77 1.38
H 2.94 -1.61 0.33
H 2.07 -0.84 -1.02
H 2.50 0.10 0.42
H -0.28 -2.83 1.30
H 1.46 -3.17 1.32
H 0.59 -3.10 -0.22
H -2.37 3.22 2.29
C -1.24 1.81 -1.85
B -0.87 0.43 -1.13
H -1.67 1.58 -2.83
H -1.98 2.40 -1.30
H -0.37 2.45 -2.03
H -1.82 -0.26 -0.82
H 0.01 -0.21 -1.67

Saddle point (Å), 3.7 kcal/mol above the start
C 0.33 1.16 0.32
C -0.05 -0.19 0.61
N 0.79 -1.24 0.80
C 2.13 -1.18 0.23
C 0.17 -2.54 0.67
C -0.40 2.20 1.02
C -1.00 3.08 1.58
H 1.38 1.36 0.22
H -1.04 -0.33 1.04
H 2.71 -2.00 0.63
H 2.10 -1.26 -0.86
H 2.61 -0.25 0.50
H -0.77 -2.56 1.22
H 0.83 -3.30 1.08
H -0.04 -2.77 -0.38
H -1.54 3.85 2.07
C -1.70 1.40 -1.56
B -0.34 0.65 -1.16
H -2.12 0.98 -2.48
H -2.46 1.34 -0.79
H -1.51 2.46 -1.74
H -0.66 -0.56 -0.91
H 0.57 0.54 -1.93

Product (Å), -13.3 kcal/mol from the start
C 0.10 0.83 -0.44
C -0.09 -0.68 -0.18
N 0.70 -1.17 0.93
C 2.09 -1.34 0.57
C 0.15 -2.40 1.46
C -0.27 1.61 0.73
C -0.63 2.28 1.66
H 1.17 1.00 -0.65
H -1.14 -0.85 0.05
H 2.65 -1.69 1.43
H 2.22 -2.06 -0.25
H 2.52 -0.38 0.26
H -0.87 -2.23 1.81
H 0.76 -2.73 2.30
H 0.13 -3.22 0.72
H -0.93 2.86 2.50
C -1.72 2.37 -1.80
B -0.64 1.25 -1.77
H -2.14 2.59 -2.77
H -2.53 2.08 -1.11
H -1.32 3.29 -1.36
H 0.13 -1.23 -1.11
H -0.33 0.65 -2.76

Bond lengths, start to saddle to product (Å; atoms in order): B18-H22 1.21, 1.27, 2.69; C2-H22 2.49, 1.68, 1.10